Calculated reactions, lowest barriers found (gas phase, no zero-point energy; products apart; closed-shell steps only; from a machine-learned potential, ±3 kJ/mol)

product, barrier, reaction energy (kJ/mol)

O=C1CSC(F)(F)O1
O=C(F)F.O=C1CS1	202	126
O=C(F)CSC(=O)F	213	-19
FC(F)=S.O=C1CO1	302	248
OC1=CSC(F)(F)O1	320	88

* * *

N#CC1(Cl)NNC1=C=C(Cl)Br
Cl.N#CC1=[NH+][N-]C1=C=C(Cl)Br	141	119
Cl.N#CC1(Cl)NN=C1C#CBr	150	48
N#CC1=C(/C(Cl)=C(/Cl)Br)NN1	178	-94
N#CC1=C(/C(Cl)=C(\Cl)Br)NN1	181	-94

* * *

N[C@]12C[C@H](CO1)C2
N=C1CC(CO)C1	239	5
NC1=CC(CO)C1	240	18

* * *

NC1=CCCCC(=O)C1
N=C1C[C@@]2(O)CCC[C@@H]12	212	56
N[C@@]12CCC[C@@H]1C(=O)C2	225	24
N=C1CCCCC(=O)C1	268	-13
[NH3+]C1=[C-]CCCC(=O)C1	305	288
C/C(N)=C\CCC=C=O	394	94
CC(=O)CCCC=C=N	452	94